Computed reactions, easiest found (electronic energies, gas phase; relative to the pair in contact; products in contact; closed-shell steps only; machine-learned potential)

{"reactant": "OCS.[Br-]", "reactions_ev": [{"product": "[Br-].[OH2+]C[S-]", "barrier": 1.52, "reaction_energy": 0.97, "error": 0.01, "type": "hydrogen shift, carried by another molecule"}, {"product": "OCBr.[SH-]", "barrier": 1.87, "reaction_energy": 1.05, "error": 0.01, "type": "substitution at carbon"}]}
{"reactant": "CC(=O)CS.[Cl-]", "reactions_ev": [{"product": "CC1(Cl)CO1.[SH-]", "barrier": 2.7, "reaction_energy": 2.35, "error": 0.02}, {"product": "CC(=O)CCl.[SH-]", "barrier": 3.01, "reaction_energy": 1.23, "error": 0.02, "type": "substitution at carbon"}, {"product": "C=C=O.CS.[Cl-]", "barrier": 3.23, "reaction_energy": 1.34, "error": 0.02, "type": "loss of methanethiol"}]}
{"reactant": "COc1ccc(CS)cc1.[Cl-]", "reactions_ev": [{"product": "COc1ccc(CCl)cc1.[SH-]", "barrier": 2.93, "reaction_energy": 1.15, "error": 0.09, "type": "substitution at carbon"}, {"product": "C=C/C(=C\\C=C(/Cl)C[S-])OC", "barrier": 5.57, "reaction_energy": 2.71, "error": 0.04}]}